Calculated reactions (gas phase, no zero-point energy; relative to separate molecules; from a machine-learned potential)

reactant: Br[C:2](N1CO1)=[CH2:1].O=N[C:3]1=C[NH:4]1
product: O=N[C@:3]1([C@:2](Br)(N2CO2)[CH3:1])C=[N:4]1
bonds: broken N4–H5; formed C1–H5, C2–C3
barrier: 13.2 ± 0.8 kcal/mol
reaction energy: -66.4 ± 0.8 kcal/mol

reactant: C=C(Br)[N:1]1C[O:2]1.O=NC1=[CH:3]N1
product: C=C(Br)[N-:1]C[O:2][CH:3]1[NH+]=C1N=O
bonds: broken N1–O2; formed O2–C3
barrier: 15.5 ± 2.1 kcal/mol
reaction energy: -66.7 ± 2.2 kcal/mol